Computed activation energies (gas phase, no zero-point energy)

# CN(C#N)C(O)(S)CN
* CN=C=N.NCC(=O)S, barrier 34 ± 1 kcal/mol
* CN(C#N)C(=O)CN.S, barrier 37 ± 1 kcal/mol
* CNC#N.NCC(O)=S, barrier 39 ± 1 kcal/mol
* CN(C#N)C(=S)CN.O, barrier 42 ± 1 kcal/mol
* CNC#N.NCC(=O)S, barrier 43 ± 1 kcal/mol
* CN=C=N.N/C=C(/O)S, barrier 55 ± 1 kcal/mol
* CN(C#N)C(O)([S-])C=[NH2+].[H][H], barrier 70 ± 1 kcal/mol

# CC(C)(C)[C@@H]1CC[C@@H](CC(=O)O)C1=O
* CC(C)(C)[C@@H]1CC[C@H]2CC(=O)O[C@@]21O, barrier 51 ± 1 kcal/mol

# C#CC[C@@H]1CC[C@H](SC)C1=O
* C=C=COC1=CCCC1SC, barrier 55 ± 1 kcal/mol
* CS[C@H]1CC[C@H]2C=C=CO[C@@H]21, barrier 78 ± 1 kcal/mol
* C#CCC1=C(O)C(SC)CC1, barrier 80 ± 1 kcal/mol
* C=C1C[C@@]12CC[C@H](SC)C2=O, barrier 80 ± 2 kcal/mol
* CSC1CCC2=C1OC=CC2, barrier 91 ± 1 kcal/mol

# CS[C@@H]1CC[C@@H](OC(F)(F)F)C1=O
* C=S.OC1=CCCC1OC(F)(F)F, barrier 46 ± 1 kcal/mol
* CSCCCC(=C=O)OC(F)(F)F, barrier 89 ± 1 kcal/mol

# C=CC=S
* C1=CSC1, barrier 33 ± 1 kcal/mol
* C1[C@@H]2S[C@@H]12, barrier 58 ± 1 kcal/mol
* C=C=CS, barrier 66 ± 1 kcal/mol
* C=C1CS1, barrier 73 ± 1 kcal/mol
* SC1C=C1, barrier 78 ± 1 kcal/mol
* S=C1CC1, barrier 85 ± 2 kcal/mol

# C=C(NC)C(N)(N)C=O
* CNC(C)=C(N)N.[C-]#[O+], barrier 44 ± 1 kcal/mol
* C/N=C1\CC(O)C1(N)N, barrier 51 ± 1 kcal/mol
* C=C(NC)[C@@]1(N)O[C@H]1N, barrier 55 ± 1 kcal/mol
* C/N=C(/C)C(N)(N)C=O, barrier 67 ± 1 kcal/mol